Easiest reactions found, calculated (gas phase, electronic energies; reactants and products apart; closed-shell steps only; from a machine-learned potential)

reaction, reaction energy, barrier (kcal/mol)
CCN(N)C(O)CP -> CC[N+](=N)[CH-]CP.O | 24.4 ± 0.6 | 49.4 ± 0.6
CCN(N)C(O)CP -> CCN(N)C=O.CP | -1.6 ± 0.6 | 72.6 ± 0.6
CCN(N)C(O)CP -> CCNN.O=CCP | 15.5 ± 0.6 | 78.3 ± 0.6
CCN(N)C(O)CP -> CCN(N)C(C)OP | -3.7 ± 0.6 | 95.6 ± 0.6
NCSC=S.O=C=C1CPN1 -> NCSCSP1CC(=C=O)N1 | -31.5 ± 0.8 | 20.0 ± 0.8
NCSC=S.O=C=C1CPN1 -> O=C(NCSC=S)C1CPN1 | -44.7 ± 0.8 | 33.8 ± 0.8
C#CPC.CC(O)C(F)F -> CP/C=C/OC(C)C(F)F | -27.7 ± 0.7 | 51.2 ± 0.7
C#CPC.CC(O)C(F)F -> C=C(OC(C)C(F)F)PC | -26.4 ± 0.7 | 54.3 ± 0.7
C#CPC.CC(O)C(F)F -> C=C(PC)C(C)(O)C(F)F | -32.8 ± 0.7 | 78.6 ± 2.1
C#CPC.CC(O)C(F)F -> C=C(CC(O)C(F)F)PC | -32.3 ± 0.7 | 85.4 ± 2.1
O=C=C(Br)C=O.PC1=CS1 -> O=C/C(Br)=C\OPC1=CS1 | -23.9 ± 0.7 | 20.4 ± 0.7
CBCO/C(O)=C(\C)SC -> CBCO.CSC(C)=C=O | 18.2 ± 0.7 | 49.0 ± 0.7
C=C(C)[C@](C)(S)[C@@H](C)F -> C[C@@H](F)[C@@]1(C)SC1(C)C | -8.6 ± 0.6 | 47.8 ± 0.6
C=C(C)[C@](C)(S)[C@@H](C)F -> C[C@@H](F)[C@@]1(C)SC[C@H]1C | -6.2 ± 0.6 | 60.9 ± 2.1
C=C(C)[C@](C)(S)[C@@H](C)F -> C=CF.CC(C)=C(C)S | 23.9 ± 0.6 | 62.0 ± 0.6
C=C(C)[C@](C)(S)[C@@H](C)F -> C[C@H]1C[C@@](C)(F)[C@]1(C)S | -4.3 ± 0.6 | 87.5 ± 2.1
C=CC1=NCNC1=O -> C=CC1=NCN=C1O | 9.1 ± 0.6 | 53.5 ± 0.6
C=CC1=NCNC1=O -> C=CC1=C([O-])[NH2+]C=N1 | 40.9 ± 0.6 | 72.8 ± 0.6
C=CC1=NCNC1=O -> C=C=C1NCNC1=O | 27.1 ± 0.6 | 83.2 ± 0.6
C=CC1=NCNC1=O -> C=C/C=N/CN=C=O | 16.9 ± 0.6 | 92.5 ± 0.6
C=CC1=NCNC1=O -> C=C/C(C=O)=N/C=N | 35.8 ± 0.6 | 105.1 ± 0.6
C=CC1=NCNC1=O -> C=CC1=[NH+]CN=C1[O-] | 29.4 ± 0.6 | 106.6 ± 0.6
COC[C@H](C)[C@@H](C)[Si@@H](O)Br -> C.C[C@H]1CO[Si@](O)(Br)[C@@H]1C | -39.3 ± 0.7 | 70.3 ± 0.7
COC[C@H](C)[C@@H](C)[Si@@H](O)Br -> CO[C@H](C)C[C@@H](C)[Si@@H](O)Br | -1.6 ± 0.7 | 101.3 ± 0.7